Isomers, calculated energies in kcal/mol (gas phase, no zero-point energy; best shapes found)

C=COC(C)(C=C)C=O  0.0
C=CO[C@]1(C)C[C@@H]1C=O  1.5 ± 0.4
C[C@@]1(CC=O)C[C@H]2O[C@H]21  8.3 ± 0.4
C=CO[C@]1(C)C=C[C@H]1O  13.1 ± 0.4
C=CO[C@]1(C)C[C@H]2O[C@H]21  23.9 ± 0.4
C=COC1(C)[CH-][O+]=CC1  42.9 ± 0.4

---

CCCC(N)=O  0.0
CCC(O)C=N  25.4 ± 0.4
CC[C@H]1O[C@@H]1N  37.8 ± 0.4

---

C1=NSSN1  0.0
C1=NSNS1  4.2 ± 2.0
N=C[N+](=S)[S-]  22.1 ± 2.0
S=N/C=[NH+]/[S-]  30.9 ± 2.0
N1SN2SC12  44.8 ± 2.0
S=NC1NS1  44.9 ± 2.0

---

OCC=C=C(S)C=S  0.0
OCC#C/C(S)=C\S  3.3 ± 0.6
OCC#CC(=S)CS  4.6 ± 0.6
OCc1cc([S-])c[sH+]1  8.9 ± 0.6
OC=C=C=C(S)CS  10.3 ± 0.6
OCC=C=C1SC1S  13.2 ± 0.6
SCC(S)=C=C1CO1  27.5 ± 0.6